Substituent effects on [R]C#C with formic acid (addition), calculated (electronic energies, gas phase; relative to separate molecules; lowest routes found; from a machine-learned potential, ±0.3 kcal/mol)

R = carboxymethyl: C#CCC(=O)O.O=CO → O=CO/C=C/CC(=O)O

R,barrier relative to R = H / kcal/mol,reaction energy / kcal/mol
methylsulfonyl,-8.3,-35.3
bromo,-0.9,-32.3
carboxymethyl,-0.2,-28.4
H,0.0,-26.2
methoxymethyl,+1.7,-27.9
hydroxy,+3.0,-32.4
(R = H: 32.8 kcal/mol)